Lowest calculated barriers found (gas phase, no zero-point energy; products apart; closed-shell steps only; machine-learned potential)

Start: CC(C)OCC/C(F)=C/[SiH3]
  C=C/C(F)=C/[SiH3].CC(C)O   Ea = 63.4 ± 0.7 kcal/mol, ΔE = 13.1 ± 0.7 kcal/mol
  C=CC.OCC/C(F)=C/[SiH3]   Ea = 70.5 ± 0.7 kcal/mol, ΔE = 18.9 ± 0.7 kcal/mol
  CCC.O=CC/C(F)=C/[SiH3]   Ea = 90.4 ± 2.1 kcal/mol, ΔE = 8.4 ± 0.7 kcal/mol

---

Start: CC1=N[C@H](CN)O[C@H]1C
  C=N.C[C@H]1N=CO[C@H]1C   Ea = 59.7 ± 0.6 kcal/mol, ΔE = 23.9 ± 0.6 kcal/mol
  CC(=O)C(C)/N=C\CN   Ea = 64.7 ± 0.6 kcal/mol, ΔE = 12.0 ± 0.6 kcal/mol
  C=C/C(C)=N\C(O)CN   Ea = 71.4 ± 0.6 kcal/mol, ΔE = 17.6 ± 0.6 kcal/mol
  CN.Cc1ncoc1C   Ea = 72.1 ± 2.1 kcal/mol, ΔE = 8.3 ± 0.6 kcal/mol
  C.Cc1coc(CN)n1   Ea = 74.6 ± 0.6 kcal/mol, ΔE = 3.8 ± 0.6 kcal/mol
  C=C1N[C@H](CN)O[C@H]1C   Ea = 77.4 ± 0.6 kcal/mol, ΔE = 12.2 ± 0.6 kcal/mol